Loss of carbon dioxide: 6 computed examples (gas phase, no zero-point energy; products apart, ions in contact; closed-shell steps only; machine-learned potential)

reaction energy in kJ/mol
- O=c1o[nH]cc1O → N=C=CO.O=C=O: -58 ± 2
- CC1CCN(C(=O)O)O1 → CC1CCNO1.O=C=O: 0 ± 3
- N#CCC1C(=O)OC([O-])=C1Cl → N#CCC=C=C([O-])Cl.O=C=O: 76 ± 3
- C[Si](C)(C)O/C=C\CC(=O)O → C/C=C\O[Si](C)(C)C.O=C=O: -22 ± 3
- CC(=O)C1(OC=O)C=C1 → CC(O)=C1C=C1.O=C=O: 24 ± 2
- C[Si](C)(C)O/C=C/CC(=O)O → C=CCO[Si](C)(C)C.O=C=O: -3 ± 3